Loss of methane: 10 computed examples (gas phase, electronic energies; products apart; closed-shell steps only)

barrier, reaction energy in kcal/mol
CC(C)[Si](C)(C)C=S | C.CC(C)[Si](C)=C=S | 96 ± 2 | 49 ± 1
C/C=C(\Cl)NC(C)=O | C.C/C=C(\Cl)N=C=O | 85 ± 1 | 15 ± 1
CS/C(Br)=C(\N)F | C.N=C(F)C(=S)Br | 62 ± 1 | 14 ± 1
CC(S)N1CCC1=O | C.O=C1CCN1C=S | 85 ± 2 | 10 ± 1
CCCC1=CP(C)CC1N | C.CCCC1=C(N)CP=C1 | 64 ± 1 | 9 ± 1
[BH3-]O/C(CSC)=[S+]\C | BOC(=S)CSC.C | 56 ± 1 | -19 ± 1
CC(N)(/C=C\O)C(=O)Cl | C.N/C(=C\C=O)C(=O)Cl | 68 ± 1 | 4 ± 1
CC/C(O)=C/C(C)(CC)N=O | C.CCC(=O)/C=C(\CC)N=O | 70 ± 2 | 9 ± 2
C=C(C)/C=C(\C)C(S)CC | C.C=C=CC(=C)C(S)CC | 94 ± 1 | 33 ± 1
C[C@]1(O)C(N=O)=C(Cl)C[C@H]1O | C.O=NC1=C(Cl)CC(O)C1=O | 91 ± 1 | 15 ± 2